Easiest reactions found, calculated (electronic energies, gas phase; relative to separate molecules; products apart, ions in contact; closed-shell steps only; machine-learned potential)

{
 "reactant": "[BH3-]O[N+]([O-])=C1C=CC(=C(C)C#[O+])C=C1",
 "reactions_kcal_mol": [
  {
   "product": "BO/[N+]([O-])=C1/C=CC(C(C)=C=O)=CC1",
   "barrier": 28.0,
   "reaction_energy": -10.6,
   "error": 1.0,
   "type": "[1,5] hydrogen shift"
  }
 ]
}
{
 "reactant": "CNOC1(C(N)=O)CC1",
 "reactions_kcal_mol": [
  {
   "product": "CNOC1(C(=N)O)CC1",
   "barrier": 47.5,
   "reaction_energy": 13.6,
   "error": 0.6,
   "type": "[1,3] hydrogen shift"
  },
  {
   "product": "CN=O.NC(O)=C1CC1",
   "barrier": 66.8,
   "reaction_energy": 54.8,
   "error": 0.6
  }
 ]
}
{
 "reactant": "CP1C[S+]([SiH2]/C([S-])=C/O)C1Cl",
 "reactions_kcal_mol": [
  {
   "product": "CP1CSS/C(=C\\O)[SiH2]C1Cl",
   "barrier": 25.1,
   "reaction_energy": -36.9,
   "error": 0.8
  }
 ]
}
{
 "reactant": "OC[C@H]1N=N[C@@H]2CC[C@H]12",
 "reactions_kcal_mol": [
  {
   "product": "C1=NN[C@@H]2CC[C@H]12.C=O",
   "barrier": 46.8,
   "reaction_energy": 20.7,
   "error": 0.6,
   "type": "loss of formaldehyde"
  },
  {
   "product": "OCC1=NN=CCCC1",
   "barrier": 70.1,
   "reaction_energy": -10.3,
   "error": 0.7
  }
 ]
}
{
 "reactant": "CCSCNC(S)OC",
 "reactions_kcal_mol": [
  {
   "product": "CCSC[NH2+]C([S-])OC",
   "barrier": 30.7,
   "reaction_energy": 17.1,
   "error": 0.6,
   "type": "[1,3] hydrogen shift"
  },
  {
   "product": "CCSCNC=S.CO",
   "barrier": 35.2,
   "reaction_energy": 4.7,
   "error": 0.7,
   "type": "loss of methanol"
  },
  {
   "product": "CCSC/N=C\\OC.S",
   "barrier": 35.3,
   "reaction_energy": 12.2,
   "error": 0.6,
   "type": "loss of hydrogen sulfide"
  },
  {
   "product": "C=NC(S)OC.CCS",
   "barrier": 53.3,
   "reaction_energy": 22.7,
   "error": 0.6
  },
  {
   "product": "CCSC/N=C\\S.CO",
   "barrier": 56.1,
   "reaction_energy": 14.9,
   "error": 0.6,
   "type": "loss of methanol"
  },
  {
   "product": "CCSCNC=O.CS",
   "barrier": 70.4,
   "reaction_energy": -12.3,
   "error": 0.6,
   "type": "loss of methanethiol"
  }
 ]
}
{
 "reactant": "O=C1CC2NCNN(C1)C2=O",
 "reactions_kcal_mol": [
  {
   "product": "C=C(O)CC1NCN=NC1=O",
   "barrier": 46.2,
   "reaction_energy": 12.4,
   "error": 0.9
  },
  {
   "product": "C=C(O)CN1NCN=CC1=O",
   "barrier": 49.0,
   "reaction_energy": 2.0,
   "error": 0.9
  },
  {
   "product": "N=CNC1CC(=O)CN=C1O",
   "barrier": 53.9,
   "reaction_energy": -33.9,
   "error": 0.8
  },
  {
   "product": "O=C1[C@H]2C[C@@]3(O)CN1NCN23",
   "barrier": 57.5,
   "reaction_energy": 10.8,
   "error": 0.8
  },
  {
   "product": "C=NN1CC(=O)CC(N)C1=O",
   "barrier": 60.2,
   "reaction_energy": -12.4,
   "error": 0.8
  },
  {
   "product": "C=NC1CC(=O)CN(N)C1=O",
   "barrier": 61.3,
   "reaction_energy": -10.8,
   "error": 0.8
  },
  {
   "product": "O=C1C2CC(O)=CN1NCN2",
   "barrier": 75.2,
   "reaction_energy": 7.9,
   "error": 0.8,
   "type": "[1,3] hydrogen shift"
  },
  {
   "product": "O=C1CC2=C(O)N(C1)NCN2",
   "barrier": 82.9,
   "reaction_energy": 52.6,
   "error": 0.8,
   "type": "[1,3] hydrogen shift"
  }
 ]
}
{
 "reactant": "C=C([SiH2]C)/C(C)=C(/C)CS",
 "reactions_kcal_mol": [
  {
   "product": "C[SiH2]C1=C(C)C(C)(CS)C1",
   "barrier": 41.4,
   "reaction_energy": 1.7,
   "error": 0.7,
   "type": "ring closure (ring of 4)"
  },
  {
   "product": "C[SiH2]/C(C)=C(/C)C1(C)CS1",
   "barrier": 48.5,
   "reaction_energy": -3.4,
   "error": 2.1
  },
  {
   "product": "C[SiH2]C1(C)SCC(C)=C1C",
   "barrier": 49.8,
   "reaction_energy": -23.0,
   "error": 0.7
  },
  {
   "product": "C=C=C(C)/C(C)=C\\S.C[SiH3]",
   "barrier": 71.7,
   "reaction_energy": 39.9,
   "error": 0.7
  },
  {
   "product": "C=C([SiH2]C)/C(C)=C/C.C=S",
   "barrier": 79.2,
   "reaction_energy": 29.3,
   "error": 0.7
  }
 ]
}
{
 "reactant": "N/N=C1C=C\\1Br.O=CC(Cl)CS",
 "reactions_kcal_mol": [
  {
   "product": "N/N=C1C=C\\1Br.O/C=C(/Cl)CS",
   "barrier": 23.2,
   "reaction_energy": 7.9,
   "error": 0.9,
   "type": "hydrogen shift, carried by another molecule"
  },
  {
   "product": "N/N=C1/[C@H](Br)[C@H]1O/C=C(/Cl)CS",
   "barrier": 33.3,
   "reaction_energy": -20.5,
   "error": 0.8,
   "type": "addition"
  },
  {
   "product": "N[N-]C1=C(Br)C1.O=CC(Cl)C=[SH+]",
   "barrier": 42.9,
   "reaction_energy": 35.5,
   "error": 2.2,
   "type": "hydrogen transfer between molecules"
  }
 ]
}
{
 "reactant": "C=C(CP)OC.C=C(CS)OC",
 "reactions_kcal_mol": [
  {
   "product": "C=C(CPC(C)(CS)OC)OC",
   "barrier": 45.0,
   "reaction_energy": -19.1,
   "error": 2.2,
   "type": "addition"
  }
 ]
}
{
 "reactant": "O=C1SC2CCCCC1=C2F",
 "reactions_kcal_mol": [
  {
   "product": "O=C1SC=C(F)C12CCCC2",
   "barrier": 48.1,
   "reaction_energy": -17.2,
   "error": 2.1,
   "type": "[1,3] shift of a group"
  },
  {
   "product": "C=CC[C@H]1SC(=O)C(=C)[C@@H]1F",
   "barrier": 58.9,
   "reaction_energy": 0.0,
   "error": 0.8
  },
  {
   "product": "O=C1S[C@H]2CC[C@H]3C[C@@]13[C@H]2F",
   "barrier": 74.1,
   "reaction_energy": 8.6,
   "error": 2.1
  },
  {
   "product": "O=C=C1CCCCC(=S)C1F",
   "barrier": 85.6,
   "reaction_energy": 9.5,
   "error": 2.2
  },
  {
   "product": "O[C@]12S[C@@H]3CC[C@H]1CC2=C3F",
   "barrier": 93.9,
   "reaction_energy": 28.7,
   "error": 2.1
  }
 ]
}
{
 "reactant": "CC(C)(P)SO.CN(C#N)C#N",
 "reactions_kcal_mol": [
  {
   "product": "CN(C#N)C(=N)OSC(C)(C)P",
   "barrier": 44.4,
   "reaction_energy": -24.3,
   "error": 0.8,
   "type": "addition"
  }
 ]
}
{
 "reactant": "NC#CCC(N)NPO",
 "reactions_kcal_mol": [
  {
   "product": "N[C][C@H]1C[C@H](N)NP1O",
   "barrier": 40.3,
   "reaction_energy": -7.8,
   "error": 2.1
  },
  {
   "product": "N=C=[C-]CC([NH3+])NPO",
   "barrier": 44.5,
   "reaction_energy": 43.3,
   "error": 0.7,
   "type": "[1,6] hydrogen shift"
  },
  {
   "product": "NC#CCC([NH3+])[N-]PO",
   "barrier": 48.9,
   "reaction_energy": 30.5,
   "error": 0.6,
   "type": "[1,3] hydrogen shift"
  },
  {
   "product": "C=C=CN.N=CNPO",
   "barrier": 54.6,
   "reaction_energy": 14.4,
   "error": 0.6
  },
  {
   "product": "N.NC#CC/C=N\\PO",
   "barrier": 55.0,
   "reaction_energy": 21.5,
   "error": 0.6,
   "type": "loss of ammonia"
  },
  {
   "product": "NC#CCC(N)N=P.O",
   "barrier": 63.3,
   "reaction_energy": 40.2,
   "error": 0.6,
   "type": "loss of water"
  },
  {
   "product": "N=CCC#CN.NPO",
   "barrier": 63.9,
   "reaction_energy": 18.6,
   "error": 0.6
  }
 ]
}